[R]C#C with silane: calculated barriers against R (gas phase, no zero-point energy; reactants and products apart; closed-shell steps only; lowest routes found; machine-learned potential, ±0.015 eV)

R = trimethylsilyl: C#C[Si](C)(C)C.[SiH4] → C[Si](C)(C)C#C[SiH3].[H][H]

barrier, reaction energy (eV)
amino: 2.86, -0.26
mercapto: 2.92, -0.22
trifluoromethyl: 2.96, -0.17
vinyl: 2.99, -0.21
oxiranyl: 3.02, -0.20
silyl: 3.02, -0.17
trimethylsilyl: 3.05, -0.18